Computed reactions, easiest found (gas phase, no zero-point energy; relative to separate molecules; closed-shell steps only)

**C=CC=C.CC(=O)NCO**
→ CC1(NCO)CC=CCO1: barrier 44 ± 1 kcal/mol, reaction energy -1 ± 1 kcal/mol
→ C=C[C@@H](C)[C@@H](O)NC(C)=O: barrier 50 ± 2 kcal/mol, reaction energy -24 ± 1 kcal/mol
→ C=CCCOCNC(C)=O: barrier 61 ± 1 kcal/mol, reaction energy -10 ± 1 kcal/mol

**C=C/C=C/OC.CSCO**
→ C/C=C\[C@@H](OC)[C@@H](O)SC: barrier 49 ± 1 kcal/mol, reaction energy -21 ± 1 kcal/mol
→ C=CCC(OC)OCSC: barrier 50 ± 1 kcal/mol, reaction energy -13 ± 1 kcal/mol
→ CO/C=C/CCOCSC: barrier 61 ± 1 kcal/mol, reaction energy -11 ± 1 kcal/mol
→ C=CC(COC)OCSC: barrier 62 ± 1 kcal/mol, reaction energy -7 ± 1 kcal/mol
→ COC/C=C\CCSCO: barrier 63 ± 1 kcal/mol, reaction energy -14 ± 1 kcal/mol
→ COC/C=C/COCSC: barrier 75 ± 1 kcal/mol, reaction energy -6 ± 1 kcal/mol

**C=C/C=C/OC.OCBr**
→ C=C[C@@H](CO)[C@H](Br)OC: barrier 33 ± 1 kcal/mol, reaction energy -20 ± 1 kcal/mol
→ COC(Br)/C=C/CCO: barrier 36 ± 1 kcal/mol, reaction energy -20 ± 1 kcal/mol
→ C/C=C\C(OC)OCBr: barrier 39 ± 1 kcal/mol, reaction energy -16 ± 1 kcal/mol
→ C/C=C\[C@@H](OC)[C@@H](O)Br: barrier 51 ± 1 kcal/mol, reaction energy -20 ± 1 kcal/mol
→ COC/C=C\CC(O)Br: barrier 55 ± 2 kcal/mol, reaction energy -22 ± 1 kcal/mol

**C=C/C=C/OC.OCc1cccs1**
→ C/C=C/C(OC)c1csc(CO)c1: barrier 73 ± 1 kcal/mol, reaction energy -20 ± 1 kcal/mol